Isomers by computed energy, kcal/mol (electronic energies, gas phase; best shapes found; ±0.7 kcal/mol)

| isomer | energy |
|---|---|
| C[C@@H]1C[C@@H](P)CSN1CN | 0.0 |
| C=N[C@H](C)C[C@@H](P)CSN | 16.4 |
| C=CCC(P)CSNCN | 18.8 |
| CC(C)N(CN)SCC=P | 21.2 |
| CSN(CN)C(C)CC=P | 22.1 |